Computed reactions and their energies (electronic energies, gas phase; reactants and products apart; ±0.9 kcal/mol)

{
  "reactant": "CC(C)=O.Oc1ccccc1",
  "reactions_kcal_mol": [
    {
      "product": "CC(C)(O)C1C=CC=CC1=O",
      "reaction_energy": 6,
      "type": "addition"
    }
  ]
}

{
  "reactant": "CC(=O)c1cccs1.Oc1ccccc1",
  "reactions_kcal_mol": [
    {
      "product": "CC(=O)C1=CC[C@H]([C@H]2C=CC=CC2=O)S1",
      "reaction_energy": 15,
      "type": "addition"
    },
    {
      "product": "CC(=O)C1=CC[C@H]([C@@H]2C=CC=CC2=O)S1",
      "reaction_energy": 16,
      "type": "addition"
    }
  ]
}

{
  "reactant": "CC(=O)C(F)F.Oc1ccccc1",
  "reactions_kcal_mol": [
    {
      "product": "CC(O)(Oc1ccccc1)C(F)F",
      "reaction_energy": -11,
      "type": "addition"
    },
    {
      "product": "CC(OC1(O)C=CC=CC1)=C(F)F",
      "reaction_energy": 32,
      "type": "addition"
    },
    {
      "product": "CC(=O)C(F)(F)C1(O)C=CCC=C1",
      "reaction_energy": 10,
      "type": "addition"
    },
    {
      "product": "CC(=O)C(F)(F)[C@@H]1C=C[C@@H](O)C=C1",
      "reaction_energy": 10,
      "type": "addition"
    },
    {
      "product": "COc1ccccc1.O=CC(F)F",
      "reaction_energy": 19
    }
  ]
}